Isomers by computed energy, kJ/mol (electronic energies, gas phase; best shapes found; from a machine-learned potential, ±3 kJ/mol)

isomer,energy
C=C1SC(=O)C2=C1S2,0
O=C1S/C1=C1/CC1=S,29
O=C=C1SC12CC2=S,74
[O-]C1=C2[S+]=C3CC32S1,129

isomer,energy
CC(=S)/N=C(\C)NCBr,0
CC(=S)N/C(C)=N/CBr,8
C=C(S)/N=C(\C)NCBr,48
C=C(/N=C(/C)S)NCBr,49